Computed reactions, easiest found (gas phase, no zero-point energy; relative to separate molecules; products apart, ions in contact; closed-shell steps only; from a machine-learned potential)

{"reactant": "C=CC/C=C/OCCN", "reactions_kcal_mol": [{"product": "C=CCCC=O.C=CN", "barrier": 51, "reaction_energy": 3, "error": 1}, {"product": "C#COCCN.C=CC", "barrier": 80, "reaction_energy": 46, "error": 1, "type": "loss of propene"}, {"product": "NCCOC1=CCCC1", "barrier": 106, "reaction_energy": -21, "error": 1}, {"product": "C=CC/C=C/OC.C=N", "barrier": 110, "reaction_energy": 25, "error": 1}]}

* * *

{"reactant": "CCC(NNC)ON", "reactions_kcal_mol": [{"product": "CC/C=N\\NC.NO", "barrier": 56, "reaction_energy": 9, "error": 1}, {"product": "CC/C=N/NC.NO", "barrier": 58, "reaction_energy": 8, "error": 1}, {"product": "C=N.CCC(N)ON", "barrier": 68, "reaction_energy": -8, "error": 1}]}

* * *

{"reactant": "C[C@@H](C(O)O)[C@@H]1CO1", "reactions_kcal_mol": [{"product": "C[C@@H](C=O)[C@@H]1CO1.O", "barrier": 49, "reaction_energy": 13, "error": 1, "type": "loss of water"}, {"product": "CC(CC=O)C(O)O", "barrier": 61, "reaction_energy": -20, "error": 2}, {"product": "CC(=O)C(C)C(O)O", "barrier": 63, "reaction_energy": -28, "error": 2}, {"product": "C/C(=C/CO)C(O)O", "barrier": 67, "reaction_energy": -10, "error": 1}, {"product": "CCC1CO1.O=CO", "barrier": 86, "reaction_energy": 3, "error": 1, "type": "loss of formic acid"}]}

* * *

{"reactant": "CCC(=O)SNCOC", "reactions_kcal_mol": [{"product": "C=NSC(=O)CC.CO", "barrier": 54, "reaction_energy": 18, "error": 1, "type": "loss of methanol"}, {"product": "CCC(O)=S.COC=N", "barrier": 61, "reaction_energy": 2, "error": 1}, {"product": "C=O.CCC(=O)SNC", "barrier": 74, "reaction_energy": 13, "error": 1, "type": "loss of formaldehyde"}, {"product": "CC=C=O.COCNS", "barrier": 75, "reaction_energy": 37, "error": 1}]}

* * *

{"reactant": "C=COCc1ccc(C#N)cc1", "reactions_kcal_mol": [{"product": "C=C1C=CC(C#N)=CC1CC=O", "barrier": 45, "reaction_energy": 12, "error": 1, "type": "[3,3] sigmatropic shift"}, {"product": "N#CC1=C[C@@H]2C[C@H]3OCC2=C[C@@H]13", "barrier": 70, "reaction_energy": 61, "error": 1}]}

* * *

{"reactant": "CC12CC=C(CC1)OC2", "reactions_kcal_mol": [{"product": "C[C@]12CCC(=O)[C@H](C1)C2", "barrier": 26, "reaction_energy": -60, "error": 2, "type": "[1,3] shift of a group"}, {"product": "C=C[C@@]12CC[C@]1(C)CO2", "barrier": 31, "reaction_energy": -18, "error": 2, "type": "[1,3] shift of a group"}]}

* * *

{"reactant": "C=CN(C)C.O=C(CO)OP(=O)(O)O", "reactions_kcal_mol": [{"product": "CC=[N+](C)C.O=C(CO)OP(=O)([O-])O", "barrier": -4, "reaction_energy": -16, "error": 1, "type": "hydrogen transfer between molecules"}, {"product": "CC(OCC(=O)OP(=O)(O)O)N(C)C", "barrier": 26, "reaction_energy": -16, "error": 1, "type": "addition"}]}

* * *

{"reactant": "OC/C=C\\OC[SiH3]", "reactions_kcal_mol": [{"product": "C=[SiH2].O=CCCO", "barrier": 54, "reaction_energy": 17, "error": 1}, {"product": "C[SiH2]O/C=C\\CO", "barrier": 64, "reaction_energy": -47, "error": 1}, {"product": "O=CC(CO)C[SiH3]", "barrier": 71, "reaction_energy": -24, "error": 2, "type": "[1,3] shift of a group"}, {"product": "C=COC[SiH3].C=O", "barrier": 72, "reaction_energy": 17, "error": 1, "type": "loss of formaldehyde"}, {"product": "C=C=COC[SiH3].O", "barrier": 78, "reaction_energy": 24, "error": 1, "type": "loss of water"}]}